Calculated reactions, lowest barriers found (electronic energies, gas phase; reactants and products apart; closed-shell steps only; from a machine-learned potential)

Start: CP(C)(C)=O

| product | barrier (kJ/mol) | reaction energy (kJ/mol) | kind |
|---|---|---|---|
| C=P(C)(C)O | 241 ± 2 | 153 ± 2 | [1,3] hydrogen shift |
| C.C=[P+](C)[O-] | 402 ± 2 | 181 ± 1 | loss of methane |
| C[PH]1(C)CO1 | 486 ± 2 | 295 ± 1 |  |


Start: CS(=O)C(O)C(O)C=O

| product | barrier (kJ/mol) | reaction energy (kJ/mol) | kind |
|---|---|---|---|
| CSO.O=C/C(O)=C/O | 143 ± 3 | 35 ± 3 |  |
| [CH2-][S+]1OC(O)C(O)C1O | 157 ± 3 | 88 ± 3 |  |
| C[S+](O)[C-](O)C(O)C=O | 220 ± 3 | 130 ± 3 | [1,3] hydrogen shift |
| [CH2-][S+](O)C(O)C(O)C=O | 237 ± 3 | 128 ± 3 | [1,3] hydrogen shift |
| CS(=O)C1OC(O)C1O | 244 ± 3 | 28 ± 3 |  |


Start: C=C1N[C@@H]2CC[C@@]1(Br)S2

| product | barrier (kJ/mol) | reaction energy (kJ/mol) | kind |
|---|---|---|---|
| C=C1[NH+]=CCCC1([S-])Br | 138 ± 3 | 129 ± 3 | ring opening |
| C=C1N=CCCC1(S)Br | 201 ± 3 | 21 ± 3 |  |
| C=C1NC(S)CC=C1Br | 209 ± 9 | 18 ± 3 |  |
| Br[C@]12CC[C@H](S1)N1C[C@H]12 | 304 ± 3 | 88 ± 3 |  |
| C=C1NC=CCC1(S)Br | 320 ± 3 | 28 ± 3 |  |
| C=C1N=CSC1(Br)CC | 407 ± 3 | -4 ± 3 |  |


Start: C=C1NC1N.N#CC=C1C=C1

| product | barrier (kJ/mol) | reaction energy (kJ/mol) | kind |
|---|---|---|---|
| N#C/C=C1\C[C@@H]1CC1=N[C@@H]1N | 55 ± 3 | -194 ± 3 | addition |


Start: CC(=O)C(C)(C)CCBr

| product | barrier (kJ/mol) | reaction energy (kJ/mol) | kind |
|---|---|---|---|
| Br.C=CC(C)(C)C(C)=O | 235 ± 3 | 87 ± 3 | loss of hydrogen bromide |
| C=C(O)C(C)(C)CCBr | 290 ± 3 | 43 ± 3 | [1,3] hydrogen shift |
| C=C=O.CC(C)CCBr | 384 ± 3 | 115 ± 3 | loss of ketene |


Start: CCOC(N)CCC(C)=O

| product | barrier (kJ/mol) | reaction energy (kJ/mol) | kind |
|---|---|---|---|
| CC(=O)CCC=N.CCO | 235 ± 3 | 64 ± 3 | loss of ethanol |
| C=C(O)CCC(N)OCC | 290 ± 3 | 52 ± 3 | [1,3] hydrogen shift |
| C=C.CC(=O)CCC(N)O | 303 ± 3 | 72 ± 3 | loss of ethylene |
| C.CCOC(N)CC=C=O | 377 ± 3 | 111 ± 3 | loss of methane |